Lowest calculated barriers found (electronic energies, gas phase; products apart; from a machine-learned potential)

reactant: C#C/C=C1\COC1C(C)=N
product: C#CCC1=COC1.CC#N
barrier: 49.3 ± 0.7 kcal/mol
reaction energy: 14.2 ± 0.7 kcal/mol

reactant: C#C/C=C1\COC1C(C)=N
product: C#CC#CCO/C=C(\C)N
barrier: 60.2 ± 0.7 kcal/mol
reaction energy: 16.3 ± 0.7 kcal/mol

reactant: C#C/C=C1\COC1C(C)=N
product: C#CC[C@@]12CO[C@@H]1C(C)=N2
barrier: 91.5 ± 0.7 kcal/mol
reaction energy: 10.5 ± 0.7 kcal/mol

reactant: N#C[C@@]12C=C[C@@H]1CC2
product: N#CC1=CC=CCC1
barrier: 33.0 ± 2.1 kcal/mol
reaction energy: -37.7 ± 0.6 kcal/mol

reactant: N#C[C@@]12C=C[C@@H]1CC2
product: C=CC1CC=C1C#N
barrier: 64.1 ± 0.7 kcal/mol
reaction energy: -5.3 ± 0.6 kcal/mol

reactant: N#C[C@@]12C=C[C@@H]1CC2
product: C=C.N#CC1=CC=C1
barrier: 64.9 ± 0.6 kcal/mol
reaction energy: 56.2 ± 0.6 kcal/mol

reactant: N#C[C@@]12C=C[C@@H]1CC2
product: C=CC1(C#N)C=CC1
barrier: 68.6 ± 0.6 kcal/mol
reaction energy: -1.8 ± 0.6 kcal/mol